Lowest calculated barriers found (gas phase, no zero-point energy; products apart; ±0.7 kcal/mol)

reactant: CP(C)N(C(=O)O)C(F)F
product: CP(C)NC(F)F.O=C=O
reaction energy: -3.7 kcal/mol
barrier: 45.4 kcal/mol

reactant: CP(C)N(C(=O)O)C(F)F
product: C=PC.OC(O)=NC(F)F
reaction energy: 49.7 kcal/mol
barrier: 51.6 kcal/mol

reactant: CP(C)N(C(=O)O)C(F)F
product: CP(C)F.O=C(O)/N=C/F
reaction energy: 13.9 kcal/mol
barrier: 64.6 kcal/mol

reactant: CP(C)N(C(=O)O)C(F)F
product: C=PC.O=C(O)NC(F)F
reaction energy: 32.1 kcal/mol
barrier: 74.1 kcal/mol

reactant: CP(C)N(C(=O)O)C(F)F
product: CPC.O=C(O)N=C(F)F
reaction energy: 38.5 kcal/mol
barrier: 91.1 kcal/mol